Calculated reactions (electronic energies, gas phase; closed-shell steps only; machine-learned potential)

Reactant: CCN(C#N)N(C)C
Product: C=NC.CCN=C=N
Barrier: 42.5 ± 0.6 kcal/mol

Reactant: CCN(C#N)N(C)C
Product: C=C.CN(C)N=C=N
Barrier: 56.8 ± 0.6 kcal/mol

---

Reactant: C=C(Cl)/C(=C\C)N(O)C#CC
Product: C/C=C1/N(O)[C][C@]2(C)C[C@]12Cl
Barrier: 30.2 ± 0.9 kcal/mol

Reactant: C=C(Cl)/C(=C\C)N(O)C#CC
Product: C=C(Cl)/C(=C\C)N=C=C(C)O
Barrier: 44.0 ± 2.2 kcal/mol

Reactant: C=C(Cl)/C(=C\C)N(O)C#CC
Product: C=C(Cl)/C(=C\C)[N+]([O-])=C=CC
Barrier: 54.1 ± 0.8 kcal/mol

Reactant: C=C(Cl)/C(=C\C)N(O)C#CC
Product: C=C=C(C=C)N(O)C#CC.Cl
Barrier: 61.9 ± 0.8 kcal/mol

Reactant: C=C(Cl)/C(=C\C)N(O)C#CC
Product: C=CC1(C(=C)Cl)/C(=C/C)N1O
Barrier: 62.0 ± 0.8 kcal/mol

---

Reactant: C=NC(=C=C(C)F)C(C)C=N
Product: C#N.C[C@@H](C#C[C@H](C)F)C=N
Barrier: 46.8 ± 0.8 kcal/mol

Reactant: C=NC(=C=C(C)F)C(C)C=N
Product: C/C=C\NCN=C=C=C(C)F
Barrier: 50.0 ± 0.8 kcal/mol

Reactant: C=NC(=C=C(C)F)C(C)C=N
Product: C/N=C(\C1=C(F)C1)C(C)C=N
Barrier: 55.5 ± 0.8 kcal/mol

Reactant: C=NC(=C=C(C)F)C(C)C=N
Product: C/N=C1/C(=C(\C)F)C1(C)C=N
Barrier: 63.2 ± 2.1 kcal/mol

Reactant: C=NC(=C=C(C)F)C(C)C=N
Product: C=N/C(=C\C(=C)F)C(C)C=N
Barrier: 64.6 ± 0.8 kcal/mol

Reactant: C=NC(=C=C(C)F)C(C)C=N
Product: CC=C=N.CN=C=C=C(C)F
Barrier: 69.9 ± 0.8 kcal/mol

Reactant: C=NC(=C=C(C)F)C(C)C=N
Product: C#N.C=NC(=C=C(C)F)CC
Barrier: 100.7 ± 0.8 kcal/mol

---

Reactant: NC(Cl)=C1CNC1
Product: Cl.N=C=C1CNC1
Barrier: 41.6 ± 0.5 kcal/mol

Reactant: NC(Cl)=C1CNC1
Product: [NH-]C(Cl)=C1C[NH2+]C1
Barrier: 56.0 ± 0.5 kcal/mol

Reactant: NC(Cl)=C1CNC1
Product: NC(Cl)C12CN1C2
Barrier: 79.9 ± 0.5 kcal/mol

---

Reactant: CC(CN)(OO)/C(F)=C/N
Product: C[C@]1(/C(F)=C/N)O[C@H]1N.O
Barrier: 51.6 ± 0.7 kcal/mol

Reactant: CC(CN)(OO)/C(F)=C/N
Product: C/C(OO)=C(\F)CN.C=N
Barrier: 57.7 ± 0.7 kcal/mol

Reactant: CC(CN)(OO)/C(F)=C/N
Product: C[C@]1(OO)CN[C@H](N)[C@H]1F
Barrier: 69.7 ± 0.9 kcal/mol

---

Reactant: CC1(Cl)OCC=C1F
Product: Cc1occc1F.Cl
Barrier: 29.2 ± 0.6 kcal/mol

Reactant: CC1(Cl)OCC=C1F
Product: C=C1OCC=C1F.Cl
Barrier: 33.0 ± 0.6 kcal/mol

Reactant: CC1(Cl)OCC=C1F
Product: CC1=C(F)C(Cl)CO1
Barrier: 33.5 ± 0.6 kcal/mol

Reactant: CC1(Cl)OCC=C1F
Product: FC1=CCOC1CCl
Barrier: 68.0 ± 0.6 kcal/mol

Reactant: CC1(Cl)OCC=C1F
Product: C=C(Cl)/C(F)=C\CO
Barrier: 75.5 ± 0.6 kcal/mol

Reactant: CC1(Cl)OCC=C1F
Product: C.Fc1ccoc1Cl
Barrier: 81.3 ± 0.6 kcal/mol

---

Reactant: CS/C(=C\N)C(N)O
Product: CS/C(C=O)=C\N.N
Barrier: 39.8 ± 0.6 kcal/mol

Reactant: CS/C(=C\N)C(N)O
Product: C.N=CC(=S)C(N)O
Barrier: 64.0 ± 0.6 kcal/mol

Reactant: CS/C(=C\N)C(N)O
Product: CS/C=C\N.NC=O
Barrier: 65.1 ± 0.6 kcal/mol

Reactant: CS/C(=C\N)C(N)O
Product: CS[C@H](C=N)[C@H](N)O
Barrier: 74.6 ± 0.6 kcal/mol

---

Reactant: C=C=NOCC=C
Product: C=CC=O.CC#N
Barrier: 20.6 ± 0.7 kcal/mol

Reactant: C=C=NOCC=C
Product: C=CCC(=C)N=O
Barrier: 31.4 ± 0.5 kcal/mol